Calculated reactions, lowest barriers found (gas phase, electronic energies; products apart; machine-learned potential, ±0.6 kcal/mol)

C[Si@@H](C(N)=S)[C@@](C)(Cl)Br

| product | reaction energy (kcal/mol) | barrier (kcal/mol) |
|---|---|---|
| C[Si@@H](C(=N)S)[C@@](C)(Cl)Br | 13.8 | 40.2 |
| C[C@H](Cl)[Si@@](C)(Br)C(N)=S | -40.0 | 41.1 |
| C[Si@H](Br)[C@](C)(Cl)C(N)=S | -32.9 | 41.1 |
| C[Si@H](Cl)[C@@](C)(Br)C(N)=S | -35.2 | 45.5 |
| CC(C)(Br)[SiH](Cl)C(N)=S | -31.5 | 48.7 |
| Br.C=C(Cl)[SiH](C)C(N)=S | 18.5 | 49.1 |
| C/[Si](=C(\N)S)C(C)(Cl)Br | 41.3 | 54.7 |